Calculated barriers for different R in [R]C1=CC(C(=O)OC)C1 (ring opening) (gas phase, electronic energies; lowest routes found)

R = 2-furyl: COC(=O)C1C=C(c2ccco2)C1 → C=C(/C=C/C(=O)OC)c1ccco1

barrier, kcal/mol
COC(=O)C1C=CC1 → C=C/C=C/C(=O)OC: 31.9 ± 0.4
COC(=O)C1C=C(c2ccc(Cl)cc2)C1 → C=C(/C=C/C(=O)OC)c1ccc(Cl)cc1: 32.6 ± 1.1
COC(=O)C1C=C(C#N)C1 → C=C(C#N)/C=C/C(=O)OC: 32.7 ± 0.7
COC(=O)C1C=C(c2ccco2)C1 → C=C(/C=C/C(=O)OC)c1ccco1: 33.3 ± 0.5
COC(=O)C1C=C(OC)C1 → C=C(/C=C/C(=O)OC)OC: 34.7 ± 0.4